Calculated reactions (gas phase, no zero-point energy; relative to separate molecules)

# Br.Fc1ccc(-c2ccccn2)cc1

| product | barrier (kcal/mol) |
|---|---|
| Fc1ccc(C2=CC(Br)CC=N2)cc1 | 39.5 ± 1.1 |
| F[C@]1(Br)C=C[C@H](c2ccccn2)C=C1 | 39.8 ± 1.1 |
| FC1=CC=C(c2ccccn2)C(Br)C1 | 41.2 ± 1.0 |
| F[C@H]1C=C[C@@](Br)(c2ccccn2)C=C1 | 41.5 ± 1.0 |
| FC1=CC=C(c2ccccn2)CC1Br | 42.4 ± 1.0 |
| FC1(Br)C=CC(c2ccccn2)=CC1 | 42.6 ± 1.0 |
| FC1=CC/C(=C2\N=CC=CC2Br)C=C1 | 50.4 ± 2.2 |


# Br.CSc1ccccn1

| product | barrier (kcal/mol) |
|---|---|
| CSC1(Br)CC=CC=N1 | 36.9 ± 0.7 |
| CSC1=CC(Br)CC=N1 | 37.4 ± 0.7 |
| CSC1=CCC(Br)C=N1 | 53.6 ± 0.8 |
| CS[C@@H]1N=CC=C[C@H]1Br | 53.6 ± 0.7 |


# Br.OCCc1ccccn1

| product | barrier (kcal/mol) |
|---|---|
| OCCC1=CC(Br)CC=N1 | 44.4 ± 0.8 |
| OCCC1(Br)CC=CC=N1 | 45.2 ± 0.8 |
| OCC[C@@H]1N=CC=C[C@H]1Br | 53.3 ± 0.8 |


# Br.Brc1ccccn1

| product | barrier (kcal/mol) |
|---|---|
| BrC1=CC=CC(Br)N1 | 9.0 ± 0.6 |
| BrC1=NC(Br)C=CC1 | 35.8 ± 0.7 |
| BrC1(Br)C=CCC=N1 | 38.4 ± 0.6 |
| Br[C@@H]1C=C[C@@H](Br)N=C1 | 43.7 ± 0.7 |
| BrC1=CC(Br)CC=N1 | 44.1 ± 0.7 |
| BrC1(Br)CC=CC=N1 | 48.5 ± 0.8 |
| BrC1=CCC=CN1Br | 59.7 ± 0.8 |


# Br.N#Cc1ccccn1

| product | barrier (kcal/mol) |
|---|---|
| N#CC1=CC=CC(Br)N1 | 11.1 ± 0.7 |
| N=C(Br)c1ccccn1 | 31.0 ± 0.7 |
| N#CC1=NC(Br)C=CC1 | 39.2 ± 0.7 |
| N#CC1=NCC=CC1Br | 42.8 ± 0.7 |
| N#CC1(Br)CC=CC=N1 | 51.1 ± 0.9 |
| N#C[C@@H]1N=CC=C[C@H]1Br | 55.4 ± 0.8 |


# Br.CC#Cc1ccccn1

| product | barrier (kcal/mol) |
|---|---|
| C/C(Br)=C\c1ccccn1 | 36.8 ± 0.7 |
| CC(Br)=C=C1CC=CC=N1 | 40.1 ± 0.7 |


# Br.C[Si](C)(C)c1ccccn1

| product | barrier (kcal/mol) |
|---|---|
| C[Si](C)(C)[C@@H]1N=CC=C[C@H]1Br | 36.4 ± 0.9 |
| C[Si](C)(C)C1=CC(Br)CC=N1 | 43.2 ± 0.8 |
| C[Si](C)(C)C1=NC=CCC1Br | 48.3 ± 0.9 |


# Br.FC(F)c1ccccn1

| product | barrier (kcal/mol) |
|---|---|
| FC(F)C1=NC(Br)C=CC1 | 37.3 ± 0.8 |
| FC(F)C1(Br)C=CCC=N1 | 37.5 ± 0.8 |
| FC(F)[C@@H]1C=C[C@@H](Br)C=N1 | 41.0 ± 0.8 |
| FC(F)C1=CC(Br)CC=N1 | 46.2 ± 0.8 |
| FC(F)C1(Br)CC=CC=N1 | 50.8 ± 0.8 |
| FC(F)[C@@H]1N=CC=C[C@H]1Br | 50.8 ± 0.8 |
| FC(F)C1=CCC(Br)C=N1 | 53.3 ± 0.8 |